Computed reactions, easiest found (electronic energies, gas phase; ±2 kJ/mol)

Reactions of C/[NH+]=C1\CC(Cl)=C1[O-]
* CNC1C=C(Cl)C1=O, Ea = 227 kJ/mol; ΔE -43 kJ/mol
* C/N=C/CC(Cl)=C=O, Ea = 285 kJ/mol; ΔE -39 kJ/mol